Isomers, calculated energies in kcal/mol (gas phase, electronic energies; best shapes found; ±0.6 kcal/mol)

CC(=O)[C@@H](O)[C@H](O)Cc1ccco1 < CC(=O)[C@H]1O[C@@]2(CC=CO2)C[C@H]1O < CC(=O)[C@@H](O)[C@H]1C[C@]2(CC=CO2)O1 < CC(=O)[C@@H](O)[C@H]1C[C@@H]2OC=C[C@H]2O1
0, 6, 20, 31

---

N=CC(N)(N)CO < NC1OCC1(N)N < N=COC[C-](N)[NH3+]
0, 8, 58

---

CC=C=CN(N)C=O < CC=C=COCN=N < C=C=C=CN(N)CO < CC#CC1OCN1N < C=C=C=COCNN
0, 30, 32, 37, 38

---

CSC(=O)/C=C(/[O-])O < CSC(=O)CC(=O)[O-] < COC(=O)CC(=O)[S-] < C=C([O-])OC(=O)SC
0, 8, 10, 29